Calculated reactions, lowest barriers found (gas phase, no zero-point energy; reactants and products apart; from a machine-learned potential)

**C=C(N)C=C=N.CC(CN)N1OO1**

| product | barrier (kcal/mol) | reaction energy (kcal/mol) |
|---|---|---|
| C=C(N)C1OC1=N.CC(CN)N=O | 16.1 ± 2.2 | -70.2 ± 0.9 |

**COc1ccc(C(C)(O)OC)cc1**

| product | barrier (kcal/mol) | reaction energy (kcal/mol) |
|---|---|---|
| CO.COc1ccc(C(C)=O)cc1 | 44.7 ± 0.5 | +8.0 ± 0.5 |
| C=O.COC1=CC/C(=C(/C)O)C=C1 | 65.7 ± 0.5 | +42.8 ± 0.5 |
| C=O.COC1=CC/C(=C(\C)O)C=C1 | 66.9 ± 0.5 | +44.9 ± 0.5 |
| COC(C)=O.COc1ccccc1 | 80.9 ± 0.6 | -1.5 ± 0.5 |
| C.COC(=O)c1ccc(OC)cc1 | 84.7 ± 0.5 | -7.3 ± 0.5 |

**c1coc(C2CCO2)c1**

| product | barrier (kcal/mol) | reaction energy (kcal/mol) |
|---|---|---|
| C=Cc1ccco1.C=O | 50.3 ± 2.0 | +7.4 ± 0.4 |
| C=CC(O)c1ccco1 | 94.6 ± 0.4 | -8.3 ± 0.4 |

**C=C(F)SC(=C)CC**

| product | barrier (kcal/mol) | reaction energy (kcal/mol) |
|---|---|---|
| C=C=CC.CC(F)=S | 54.4 ± 0.6 | +24.8 ± 0.6 |
| C#CCC.CC(F)=S | 54.8 ± 0.6 | +25.4 ± 0.6 |
| C=C1CCC(C)(F)S1 | 91.1 ± 0.6 | -26.7 ± 0.6 |